Calculated reactions (gas phase, electronic energies; relative to separate molecules; closed-shell steps only; from a machine-learned potential)

reactant: C=C(C)C(CN)=C(C)C
product: C=N.CC(C)=C=C(C)C
barrier: 59.9 ± 0.6 kcal/mol

reactant: N#COC1C=C1CN
product: NCC1(N=C=O)C=C1
barrier: 11.8 ± 0.6 kcal/mol

reactant: N#COC1C=C1CN
product: NCC1=CC1N=C=O
barrier: 12.2 ± 0.6 kcal/mol

reactant: N#COC1C=C1CN
product: N#C/C=C(\C=O)CN
barrier: 54.9 ± 0.6 kcal/mol

reactant: C=C(NC)/C(CCN)=C(/C)O
product: CN/C(C)=C(\CCN)C(C)=O
barrier: 15.1 ± 0.8 kcal/mol

reactant: C=C(NC)/C(CCN)=C(/C)O
product: C=C=C(CCN)C(C)O.C=N
barrier: 79.0 ± 0.8 kcal/mol

reactant: C=C(NC)/C(CCN)=C(/C)O
product: CNC1=C(C(C)O)CCNC1
barrier: 87.4 ± 0.8 kcal/mol

reactant: C=C(NC)/C(CCN)=C(/C)O
product: C.C=C(NC)C(=C=O)CCN
barrier: 91.6 ± 0.8 kcal/mol

reactant: CCCN1CCCC1
product: CCC[NH+]1C[CH-]CC1
barrier: 76.6 ± 0.6 kcal/mol

reactant: CCCN1CCCC1
product: CC(C)N1CCCC1
barrier: 116.3 ± 0.7 kcal/mol

reactant: N=C1CC(Br)(CN)CN1
product: NCC1(Br)CN=C(N)C1
barrier: 49.5 ± 0.6 kcal/mol

reactant: N=C1CC(Br)(CN)CN1
product: Br.N=C1C/C(=C\N)CN1
barrier: 51.3 ± 0.6 kcal/mol

reactant: N=C1CC(Br)(CN)CN1
product: Br.N=C1CC(CN)=CN1
barrier: 53.0 ± 0.7 kcal/mol

reactant: N=C1CC(Br)(CN)CN1
product: N=C1C[C@@H](CN)[C@@H](Br)N1
barrier: 58.2 ± 0.6 kcal/mol

reactant: N=C1CC(Br)(CN)CN1
product: N[C@]12C[C@](Br)(CN1)CN2
barrier: 65.0 ± 0.6 kcal/mol

reactant: N=C1CC(Br)(CN)CN1
product: NCC1(Br)C=C(N)NC1
barrier: 82.7 ± 0.6 kcal/mol

reactant: N=C1CC(Br)(CN)CN1
product: CC(Br)(CN)CNC#N
barrier: 100.1 ± 0.7 kcal/mol

reactant: N=C1CC(Br)(CN)CN1
product: C=N.N=C1CC(Br)CN1
barrier: 106.0 ± 0.7 kcal/mol

reactant: N=C1CC(Br)(CN)CN1
product: C=NC(=N)CC(Br)CN
barrier: 117.1 ± 0.7 kcal/mol

reactant: O=C=C(Br)C1CCC[SiH2]1
product: O=C(Br)/C=C1\CCC[SiH2]1
barrier: 50.5 ± 0.6 kcal/mol

reactant: O=C=C(Br)C1CCC[SiH2]1
product: O=C1[SiH2]CCCC=C1Br
barrier: 52.9 ± 0.6 kcal/mol

reactant: O=C=C(Br)C1CCC[SiH2]1
product: O=C[C@@]1(Br)[C@@H]2CCC[Si@@H]21
barrier: 60.5 ± 2.1 kcal/mol

reactant: O=C=C(Br)C1CCC[SiH2]1
product: C=CC[SiH2]/C=C(\Br)C=O
barrier: 82.8 ± 0.6 kcal/mol

reactant: O=C=C(Br)C1CCC[SiH2]1
product: C1=C[SiH2]CC1.O=C=CBr
barrier: 92.7 ± 0.6 kcal/mol

reactant: C=C[C@@H](O)[C@@H](CC)CO
product: CC[C@@H](CO)[C@@H]1O[C@H]1C
barrier: 67.4 ± 0.4 kcal/mol

reactant: C=C[C@@H](O)[C@@H](CC)CO
product: C=CC(O)C(=C)CC.O
barrier: 74.7 ± 0.4 kcal/mol

reactant: C=C[C@@H](O)[C@@H](CC)CO
product: C=C/C=C(\CC)CO.O
barrier: 76.7 ± 0.4 kcal/mol

reactant: C=C[C@@H](O)[C@@H](CC)CO
product: C=C=CC(CC)CO.O
barrier: 83.2 ± 0.4 kcal/mol

reactant: C=C[C@@H](O)[C@@H](CC)CO
product: C=CC=O.CCCCO
barrier: 90.2 ± 0.4 kcal/mol

reactant: C=C[C@@H](O)[C@@H](CC)CO
product: C=C.CCC(C=O)CO
barrier: 92.4 ± 0.4 kcal/mol

reactant: C=C[C@@H](O)[C@@H](CC)CO
product: C=CC(O)CCC.C=O
barrier: 93.9 ± 0.4 kcal/mol

reactant: C/C(O)=C1\CO1.C/N=C(/F)CS
product: C=C(O)[C@@]1([C@@](F)(CS)NC)CO1
barrier: 27.9 ± 0.8 kcal/mol

reactant: C/C(O)=C1\CO1.C/N=C(/F)CS
product: C=C(O)[C@@]1(N(C)[C@@H](F)CS)CO1
barrier: 31.4 ± 0.8 kcal/mol

reactant: C/C(O)=C1\CO1.C/N=C(/F)CS
product: C/N=C(/F)CS[C@@]1([C@@H](C)O)CO1
barrier: 38.9 ± 0.9 kcal/mol

reactant: C/C(O)=C1\CO1.C/N=C(/F)CS
product: CC(=O)[C@@]1(N(C)[C@@H](F)CS)CO1
barrier: 46.2 ± 0.8 kcal/mol